Calculated relative energies of isomers, kcal/mol (gas phase, no zero-point energy; best shapes found; ±0.6 kcal/mol)

isomer,energy
C=CC1=CN=CCO1,0
C1=NC2CC=C1OC2,46
C1=CC2COC1=CN2,54